Computed reactions, easiest found (electronic energies, gas phase; products apart; from a machine-learned potential)

**C#CC#CC(C)(CO)N=C**

| product | barrier (kcal/mol) | reaction energy (kcal/mol) |
|---|---|---|
| C#CC=C=C(C)N=C.C=O | 50.0 ± 0.7 | 23.9 ± 0.7 |
| C#CC1=C(C)C1(CO)N=C | 73.8 ± 0.8 | 14.0 ± 0.7 |
| C#C/C=C1/OCC1(C)N=C | 77.5 ± 0.7 | -6.5 ± 0.7 |
| CC1(CO)C=C=C=CC=N1 | 96.5 ± 2.1 | 4.9 ± 0.7 |